Lowest calculated barriers found (gas phase, electronic energies; products apart; machine-learned potential)

reaction, barrier, reaction energy (kcal/mol)
C/[N+]([O-])=C\c1ccc(F)cc1>>CN(O)[C]c1ccc(F)cc1  48.1 ± 0.8  +25.6 ± 0.8
C/[N+]([O-])=C\c1ccc(F)cc1>>C=[N+](O)[CH-]c1ccc(F)cc1  53.7 ± 0.8  +28.9 ± 0.8
C/[N+]([O-])=C\c1ccc(F)cc1>>CO/N=C/c1ccc(F)cc1  67.2 ± 0.8  -6.4 ± 0.8
C=CN(CO)C(C)CF>>C/C=N/C(C)CF.C=O  35.0 ± 0.6  +12.0 ± 0.6
C=CN(CO)C(C)CF>>C=CNC(C)CF.C=O  47.7 ± 0.6  +17.6 ± 0.6
C=CN(CO)C(C)CF>>C/C=N\CO.C=CCF  66.3 ± 0.6  +21.9 ± 0.6
C=CN(CO)C(C)CF>>C/C=C\F.C/C=N\CO  69.6 ± 0.7  +18.7 ± 0.6
FC(F)[SiH2]OCC1CCC1>>F[SiH2]C(F)OCC1CCC1  45.2 ± 0.7  -14.8 ± 0.7
FC(F)[SiH2]OCC1CCC1>>C=C1CCC1.O[SiH2]C(F)F  69.0 ± 0.7  +13.9 ± 0.7
FC(F)[SiH2]OCC1CCC1>>C=CCCCO[SiH2]C(F)F  79.2 ± 2.1  -2.9 ± 0.7
FC(F)[SiH2]OCC1CCC1>>F.F/C=[SiH]/OCC1CCC1  81.4 ± 0.7  +40.5 ± 0.7
CNP1COCCC1[SiH3]>>C1=PCOCC1.CN[SiH3]  46.5 ± 0.7  +18.9 ± 0.6
CNP1COCCC1[SiH3]>>CNPCOC/C=C\[SiH3]  64.4 ± 0.7  +27.3 ± 0.6
CNP1COCCC1[SiH3]>>CCC1[SiH2]OCP1NC  75.3 ± 0.6  -39.0 ± 0.6
CNP1COCCC1[SiH3]>>C/N=P/C([SiH3])CCOC  90.1 ± 0.6  +19.5 ± 0.6
CNP1COCCC1[SiH3]>>CNP1COCCC[SiH2]1  96.1 ± 2.1  -4.2 ± 0.6
S=C=CS>>[S-]C=C=[SH+]  45.8 ± 0.4  +35.1 ± 0.3
S=C=CS>>S=CC=S  53.5 ± 2.1  -3.9 ± 0.3
S=C=CS>>C#CSS  62.2 ± 2.0  +11.4 ± 0.3
C[C@@H](CC=O)[C@H](N)O>>C[C@H]1C[C@H](O)N[C@@H]1O  34.0 ± 0.6  -6.8 ± 0.6
C[C@@H](CC=O)[C@H](N)O>>C[C@H]1C[C@H](O)O[C@H]1N  36.8 ± 0.6  -6.9 ± 0.6
C[C@@H](CC=O)[C@H](N)O>>C[C@H]1C[C@@H](O)O[C@H]1N  41.1 ± 0.6  -6.3 ± 0.6
C[C@@H](CC=O)[C@H](N)O>>CC(C=O)CC=O.N  41.2 ± 0.6  +10.6 ± 0.6
C[C@@H](CC=O)[C@H](N)O>>C/C(=C/N)CC=O.O  57.6 ± 0.6  +12.5 ± 0.6
C[C@@H](CC=O)[C@H](N)O>>CC(C=N)CC=O.O  59.6 ± 0.6  +14.6 ± 0.6
C[C@@H](CC=O)[C@H](N)O>>C/C=C(/N)O.C=CO  70.2 ± 0.6  +29.0 ± 0.6